Computed activation energies (gas phase, electronic energies; closed-shell steps only; from a machine-learned potential, ±0.7 kcal/mol)

From CB(C)/C(F)=C1/CCS1
1. C[B-](C)=C(F)C1=CC[SH+]1; Ea = 81.1 kcal/mol
2. CB(C)C1=C(F)CCS1; Ea = 82.6 kcal/mol